Easiest reactions found, calculated (gas phase, no zero-point energy; products apart; closed-shell steps only)

Reactant: C[C@H]1C=C[C@@](F)(CF)C1(F)F
Product: CC1=CC=C(CF)C1(F)F.F
Reaction energy: 12.6 ± 0.8 kcal/mol
Barrier: 60.2 ± 0.8 kcal/mol

Reactant: C[C@H]1C=C[C@@](F)(CF)C1(F)F
Product: C[C@H]1[C@H](F)C=C(CF)C1(F)F
Reaction energy: -3.6 ± 0.8 kcal/mol
Barrier: 65.7 ± 0.8 kcal/mol

Reactant: C[C@H]1C=C[C@@](F)(CF)C1(F)F
Product: CC1=C(F)C(F)(CF)C=C1.F
Reaction energy: 21.3 ± 0.8 kcal/mol
Barrier: 73.2 ± 0.8 kcal/mol

Reactant: C[C@H]1C=C[C@@](F)(CF)C1(F)F
Product: C[C@H]1C[C@H]2[C@H](F)[C@@]2(F)C1(F)F
Reaction energy: 17.6 ± 0.8 kcal/mol
Barrier: 79.4 ± 0.8 kcal/mol

Reactant: C[C@H]1C=C[C@@](F)(CF)C1(F)F
Product: FC[C@]1(F)C[C@@H]2C[C@@H]2C1(F)F
Reaction energy: 8.3 ± 0.8 kcal/mol
Barrier: 84.3 ± 0.8 kcal/mol

Reactant: C[C@H]1C=C[C@@](F)(CF)C1(F)F
Product: CC1C=C=C(CF)C1(F)F.F
Reaction energy: 72.0 ± 0.8 kcal/mol
Barrier: 87.2 ± 0.8 kcal/mol

Reactant: C[C@H]1C=C[C@@](F)(CF)C1(F)F
Product: CC1C=CC(F)(F)CC1(F)F
Reaction energy: -17.5 ± 0.8 kcal/mol
Barrier: 93.7 ± 0.8 kcal/mol

Reactant: C[C@H]1C=C[C@@](F)(CF)C1(F)F
Product: C/C(=C/C=C(/F)CF)C(F)F
Reaction energy: 17.5 ± 0.8 kcal/mol
Barrier: 113.7 ± 0.8 kcal/mol

Reactant: CC(=O)[n+]1ccccc1CCl
Product: C=C(O)[n+]1ccccc1CCl
Reaction energy: 11.4 ± 0.8 kcal/mol
Barrier: 77.3 ± 0.8 kcal/mol

Reactant: FC(Cl)=C=CC=S
Product: F[C@]1(Cl)S[C@@H]2C=C21
Reaction energy: 43.9 ± 0.5 kcal/mol
Barrier: 49.4 ± 0.5 kcal/mol

Reactant: FC(Cl)=C=CC=S
Product: F/C(Cl)=C/C1=CS1
Reaction energy: 11.3 ± 0.5 kcal/mol
Barrier: 66.9 ± 0.5 kcal/mol

Reactant: FC(Cl)=C=CC=S
Product: Cl.FC#CC=C=S
Reaction energy: 30.8 ± 0.5 kcal/mol
Barrier: 71.6 ± 0.5 kcal/mol

Reactant: FC(Cl)=C=CC=S
Product: F.S=C=CC#CCl
Reaction energy: 14.9 ± 0.5 kcal/mol
Barrier: 83.3 ± 0.5 kcal/mol

Reactant: N=C(O)SC1(Cl)C/C1=C/Br
Product: NC(=O)SC1(Cl)C/C1=C/Br
Reaction energy: -15.1 ± 0.7 kcal/mol
Barrier: 34.4 ± 0.7 kcal/mol

Reactant: N=C(O)SC1(Cl)C/C1=C/Br
Product: N=C=O.SC1(Cl)C/C1=C/Br
Reaction energy: 2.1 ± 0.7 kcal/mol
Barrier: 43.9 ± 0.7 kcal/mol

Reactant: N=C(O)SC1(Cl)C/C1=C/Br
Product: ClC1=CC/1=C/Br.NC(O)=S
Reaction energy: 27.0 ± 0.7 kcal/mol
Barrier: 49.3 ± 0.7 kcal/mol

Reactant: N=C(O)SC1(Cl)C/C1=C/Br
Product: OC(=S)NCC(Cl)=C=CBr
Reaction energy: -15.5 ± 0.7 kcal/mol
Barrier: 51.4 ± 0.7 kcal/mol

Reactant: N=C(O)SC1(Cl)C/C1=C/Br
Product: N=C1O[C@]2(CBr)C[C@]2(Cl)S1
Reaction energy: -19.6 ± 0.7 kcal/mol
Barrier: 61.7 ± 0.7 kcal/mol

Reactant: N=C(O)SC1(Cl)C/C1=C/Br
Product: O=C1N[C@]2(CBr)C[C@]2(Cl)S1
Reaction energy: -42.1 ± 0.7 kcal/mol
Barrier: 63.8 ± 0.7 kcal/mol

Reactant: N=C(O)SC1(Cl)C/C1=C/Br
Product: N#CSC1(Cl)C/C1=C/Br.O
Reaction energy: 13.2 ± 0.7 kcal/mol
Barrier: 66.6 ± 0.7 kcal/mol

Reactant: CP(C)c1c[nH]c(=O)nc1N
Product: CP(C)c1cnc(O)nc1N
Reaction energy: -0.7 ± 0.8 kcal/mol
Barrier: 36.4 ± 0.8 kcal/mol

Reactant: CP(C)c1c[nH]c(=O)nc1N
Product: C[PH](C)=C1C=[NH+]C([O-])=NC1=N
Reaction energy: 29.3 ± 0.8 kcal/mol
Barrier: 38.9 ± 0.8 kcal/mol

Reactant: CP(C)c1c[nH]c(=O)nc1N
Product: CP(C)c1c[nH]c(=O)[nH]c1=N
Reaction energy: 1.3 ± 0.8 kcal/mol
Barrier: 43.8 ± 0.8 kcal/mol

Reactant: CP(C)c1c[nH]c(=O)nc1N
Product: CP(C)C1C=[NH+]C([O-])=NC1=N
Reaction energy: 40.6 ± 0.8 kcal/mol
Barrier: 78.3 ± 0.8 kcal/mol

Reactant: CP(C)c1c[nH]c(=O)nc1N
Product: CP(C)[C@]12C=NC(=O)N1[C@@H]2N
Reaction energy: 47.4 ± 0.8 kcal/mol
Barrier: 123.9 ± 2.1 kcal/mol

Reactant: C[C@H](O)O[C@@]1(C)CCS1
Product: CC(=O)CCS.CC=O
Reaction energy: 3.6 ± 0.6 kcal/mol
Barrier: 31.2 ± 0.6 kcal/mol

Reactant: C[C@H](O)O[C@@]1(C)CCS1
Product: CC1(O)CCS1.CC=O
Reaction energy: 12.1 ± 0.6 kcal/mol
Barrier: 48.8 ± 0.6 kcal/mol

Reactant: C[C@H](O)O[C@@]1(C)CCS1
Product: C=C1CCS1.CC(O)O
Reaction energy: 19.5 ± 0.6 kcal/mol
Barrier: 65.6 ± 0.6 kcal/mol

Reactant: C[C@H](O)O[C@@]1(C)CCS1
Product: C=C.CC(=S)OC(C)O
Reaction energy: 12.9 ± 0.7 kcal/mol
Barrier: 67.6 ± 2.1 kcal/mol

Reactant: C[C@H](O)O[C@@]1(C)CCS1
Product: C=COC1(C)CCS1.O
Reaction energy: 20.8 ± 0.6 kcal/mol
Barrier: 71.7 ± 0.6 kcal/mol